Calculated reaction energies (electronic energies, gas phase; reactants and products apart; closed-shell steps only; from a machine-learned potential)

Start: C[C@]1(N)NC[C@H](O)[C@@H](Cl)O1
→ CC1=NC[C@H](O)[C@@H](Cl)O1.N: energy change 6.0 ± 0.7 kcal/mol

Start: C/C=C(/N)N=S.C/C=C(\C)O
→ C[C@H]1C(N)=NS[C@@](C)(O)[C@@H]1C: energy change -62.7 ± 2.1 kcal/mol
→ C/C(O)=C\CC(C)/C(N)=N\S: energy change -43.2 ± 2.1 kcal/mol

Start: NCC(=C=C[SiH3])/C=C/Br
→ NCC1=CC(Br)/C1=C\[SiH3]: energy change -5.2 ± 0.6 kcal/mol
→ C#C/C(=C\C([SiH3])Br)CN: energy change 1.9 ± 0.6 kcal/mol
→ NC/C(=C/CBr)C1=C[SiH2]1: energy change 1.0 ± 0.6 kcal/mol
→ NC/C(C#C[SiH3])=C/CBr: energy change -8.4 ± 0.6 kcal/mol
→ C=N.[SiH3]CC#C/C=C/Br: energy change 25.1 ± 0.6 kcal/mol
→ NCC(=C\C=[SiH2])/C=C/Br: energy change 4.6 ± 0.6 kcal/mol
→ NC/C(=C\CBr)C1=C[SiH2]1: energy change 1.5 ± 0.6 kcal/mol

Start: ClC1=CCN=C1.N#C/C(N)=[NH+]\[S-]
→ N#CC(=N)NSN1C=C(Cl)CC1: energy change -22.8 ± 0.8 kcal/mol

Start: NN=C=C1CN1N
→ N[N-]C1=C2CN2[NH2+]1: energy change 35.9 ± 0.5 kcal/mol

Start: CCC/C(Cl)=C\Br
→ C=C.C=C(Cl)CBr: energy change 27.0 ± 0.5 kcal/mol
→ CCC=C=CBr.Cl: energy change 30.4 ± 0.5 kcal/mol
→ CCCC#CBr.Cl: energy change 36.2 ± 0.5 kcal/mol
→ CC[C@H]1[C@H](Cl)[C@@H]1Br: energy change 10.6 ± 0.5 kcal/mol
→ Br.ClC1=CCCC1: energy change 2.1 ± 0.6 kcal/mol